Computed reactions and their energies (electronic energies, gas phase; products apart; closed-shell steps only; from a machine-learned potential, ±2 kJ/mol)

reaction, reaction energy (kJ/mol)
Cc1nc(O)cn1C>>Cc1[nH]c([O-])c[n+]1C  +49
Cc1nc(O)cn1C>>CC1=NC(=O)CN1C  -3
Cc1nc(O)cn1C>>C=C1NC(O)=CN1C  +133
C/C=C(/N)CC>>CCC(=N)CC  -20
C/C=C(/N)CC>>CC.CC=C=N  +118